Computed reactions, easiest found (electronic energies, gas phase; reactants and products apart; closed-shell steps only; machine-learned potential)

From C#CC(C=C)SC=C
- C#C/C=C\CCC=S: barrier 90 ± 2 kJ/mol; ΔE = -33 ± 2 kJ/mol
- C=CC=C=CCC=S: barrier 95 ± 2 kJ/mol; ΔE = -37 ± 2 kJ/mol
- C#C/C=C/CCC=S: barrier 116 ± 2 kJ/mol; ΔE = -29 ± 2 kJ/mol
- C#C/C=C/C.C=C=S: barrier 178 ± 2 kJ/mol; ΔE = +65 ± 2 kJ/mol
- C=C=CC=C.C=C=S: barrier 181 ± 2 kJ/mol; ΔE = +65 ± 2 kJ/mol
- C#C/C=C\C.C=C=S: barrier 182 ± 2 kJ/mol; ΔE = +63 ± 2 kJ/mol
- C#CC=C=C.CC=S: barrier 238 ± 2 kJ/mol; ΔE = +121 ± 2 kJ/mol

---

From CC(=O)/C(CO)=N\SN
- C/C([O-])=C(\CO)N[S+]=N: barrier 209 ± 3 kJ/mol; ΔE = +112 ± 3 kJ/mol
- C=O.CC(O)=C=NSN: barrier 233 ± 3 kJ/mol; ΔE = +200 ± 3 kJ/mol
- CC1(O)OC/C1=N/SN: barrier 240 ± 3 kJ/mol; ΔE = +71 ± 3 kJ/mol
- CC(=O)/C(=C\O)NSN: barrier 268 ± 3 kJ/mol; ΔE = -19 ± 3 kJ/mol
- C=C(O)/C(CO)=N\SN: barrier 300 ± 3 kJ/mol; ΔE = +44 ± 3 kJ/mol

---

From C1OC12NN2.ClC1(Br)CSC1
- [O-]CC1([S+]2CC(Cl)(Br)C2)NN1: barrier 141 ± 4 kJ/mol; ΔE = +98 ± 3 kJ/mol

---

From BrC1C2=C1S2
- Br/C=C1/[C]S1: barrier 12 ± 1 kJ/mol; ΔE = -136 ± 2 kJ/mol
- BrC12C=C1S2: barrier 108 ± 9 kJ/mol; ΔE = -115 ± 2 kJ/mol

---

From C#CSCSC(C)O
- C=C=S.C=S.CC=O: barrier 196 ± 2 kJ/mol; ΔE = +105 ± 2 kJ/mol
- C#CSCS.CC=O: barrier 204 ± 2 kJ/mol; ΔE = +62 ± 2 kJ/mol
- CC(O)SCC=C=S: barrier 215 ± 2 kJ/mol; ΔE = -65 ± 2 kJ/mol
- C.C#CSCSC=O: barrier 387 ± 2 kJ/mol; ΔE = +27 ± 2 kJ/mol

---

From C=CSC(C=C)C(=O)O
- O=C(O)/C=C/CCC=S: barrier 112 ± 3 kJ/mol; ΔE = -29 ± 3 kJ/mol
- C/C=C/C(=O)O.C=C=S: barrier 180 ± 3 kJ/mol; ΔE = +63 ± 3 kJ/mol
- C=C/C=C(/O)OCC=S: barrier 188 ± 3 kJ/mol; ΔE = +126 ± 3 kJ/mol
- C=CS/C=C/C.O=C=O: barrier 191 ± 3 kJ/mol; ΔE = -37 ± 3 kJ/mol
- C=C[C@@H]1S[C@@H](C)OC1=O: barrier 219 ± 3 kJ/mol; ΔE = -46 ± 3 kJ/mol
- C=C=CC(=O)O.CC=S: barrier 227 ± 3 kJ/mol; ΔE = +118 ± 3 kJ/mol

---

From C=CC(S/C=C/C(C)C)C(=C)C
- C=C(C)/C=C/CC(C=S)C(C)C: barrier 133 ± 4 kJ/mol; ΔE = -22 ± 4 kJ/mol
- C=C(C)/C=C\CC(C=S)C(C)C: barrier 139 ± 4 kJ/mol; ΔE = -7 ± 4 kJ/mol

---

From C=CCS/C=C\C1CC1
- C=CCC(C=S)C1CC1: barrier 130 ± 3 kJ/mol; ΔE = -5 ± 3 kJ/mol
- C=CC.S=C=CC1CC1: barrier 195 ± 3 kJ/mol; ΔE = +93 ± 3 kJ/mol
- C=C/C=C\CSCC=C: barrier 237 ± 9 kJ/mol; ΔE = -24 ± 3 kJ/mol
- C=C=C.S=CCC1CC1: barrier 253 ± 3 kJ/mol; ΔE = +143 ± 3 kJ/mol
- C1=CSCC(C2CC2)C1: barrier 270 ± 3 kJ/mol; ΔE = -99 ± 3 kJ/mol
- C=CCCC/C=C\C=S: barrier 299 ± 9 kJ/mol; ΔE = -46 ± 3 kJ/mol

---

From C=CC(S/C=C/C1CCC1)C(=O)OC
- C=CC(S/C=C/C(=C)CC)C(=O)OC: barrier 343 ± 9 kJ/mol; ΔE = -42 ± 4 kJ/mol

---

From C#CN(C)SC.CC(C#N)CP
- C=C(N=C=C(C)CP)N(C)SC: barrier 153 ± 4 kJ/mol; ΔE = -66 ± 4 kJ/mol
- CSN(C)/C=C/N=C=C(C)CP: barrier 178 ± 4 kJ/mol; ΔE = -64 ± 4 kJ/mol

---

From O=C(CC1CO1)Oc1ccccc1
- O=C(/C=C/CO)Oc1ccccc1: barrier 233 ± 2 kJ/mol; ΔE = -50 ± 2 kJ/mol
- O=C(/C=C\CO)Oc1ccccc1: barrier 236 ± 2 kJ/mol; ΔE = -50 ± 2 kJ/mol
- CC(=O)CC(=O)Oc1ccccc1: barrier 255 ± 9 kJ/mol; ΔE = -118 ± 2 kJ/mol
- O=C(O)CC1CO1.c1ccccc#1: barrier 320 ± 2 kJ/mol; ΔE = +312 ± 2 kJ/mol

---

From C=CCS/C=C/C(F)F
- C=CCC(C=S)C(F)F: barrier 109 ± 3 kJ/mol; ΔE = -4 ± 3 kJ/mol
- C=C=C.FC(F)CC=S: barrier 253 ± 3 kJ/mol; ΔE = +141 ± 3 kJ/mol
- FC(F)C1CC=CSC1: barrier 268 ± 3 kJ/mol; ΔE = -104 ± 3 kJ/mol